Calculated reaction energies (electronic energies, gas phase; products apart; closed-shell steps only; from a machine-learned potential, ±0.4 kcal/mol)

**C[C@@H]1C[C@@H](F)O1**
→ C=CC.O=CF: ΔE 2.5 kcal/mol
→ CC1C=CO1.F: ΔE 26.7 kcal/mol
→ C=CF.CC=O: ΔE 16.0 kcal/mol